Calculated relative energies of isomers, kcal/mol (gas phase, no zero-point energy; best shapes found; ±0.6 kcal/mol)

C#CC1CN1B(C)O < C#CC1C[NH+]2O[B-]12C < C#CC1CN(O)B1C < C=BN(O)CC=C=C
0.0, 52.8, 55.8, 85.8

---

COS(=O)(=O)OCC=O < COS(=O)(=O)O/C=C\O < COS(=O)(=O)O/C=C/O < COS1(=O)(O)OCC1=O < O=CCOS1(=O)(O)CO1 < COS1(=O)(O)OC1C=O
0.0, 5.2, 9.3, 43.0, 59.6, 60.2